Calculated relative energies of isomers, eV (gas phase, electronic energies; best shapes found; machine-learned potential, ±0.018 eV)

C/N=C/CCN < CN/C=C\CN < CN/C=C/CN < CNC1CCN1
0.00, 0.12, 0.15, 0.49